Calculated reaction path (electronic energies, gas phase; machine-learned potential, ±0.6 kcal/mol)

C=C(C)C(=O)C(C)(C)Br → CC1=C(C(C)(C)Br)OC1 (ring closure (ring of 4))

Reactant (Å):
C -0.8 2.2 -1.0
C -0.1 1.1 -1.0
C 0.1 0.3 -2.3
C 0.5 0.7 0.3
O 1.0 1.6 1.0
C 0.5 -0.7 0.8
C 0.9 -0.8 2.2
C -0.9 -1.4 0.6
Br 1.8 -1.7 -0.3
H -0.9 2.8 -0.1
H -1.3 2.6 -1.9
H 1.1 0.3 -2.6
H -0.5 0.8 -3.1
H -0.2 -0.7 -2.2
H 0.9 -1.9 2.6
H 1.9 -0.4 2.4
H 0.2 -0.3 2.9
H -1.2 -1.3 -0.5
H -1.6 -0.8 1.2
H -0.9 -2.4 0.9

Transition state (Å), 51 kcal/mol above it:
C -0.5 2.3 -0.8
C -0.3 0.9 -1.1
C -0.5 0.2 -2.4
C 0.3 0.6 0.1
O 0.6 1.7 0.7
C 0.6 -0.7 0.8
C 1.1 -0.6 2.2
C -0.7 -1.6 0.7
Br 2.0 -1.6 -0.3
H -1.2 2.6 0.0
H -0.3 3.1 -1.5
H 0.3 -0.5 -2.6
H -0.5 1.0 -3.2
H -1.4 -0.3 -2.4
H 1.3 -1.6 2.6
H 2.0 0.0 2.2
H 0.4 -0.1 2.8
H -1.0 -1.8 -0.3
H -1.5 -1.2 1.3
H -0.4 -2.6 1.2

Product (Å), at 22 kcal/mol:
C -0.1 2.3 -0.6
C -0.6 0.9 -0.9
C -1.6 0.3 -1.9
C 0.3 0.5 -0.0
O 0.8 1.8 0.3
C 0.9 -0.7 0.6
C 1.1 -0.5 2.1
C 0.0 -1.9 0.3
Br 2.7 -1.0 -0.2
H -0.9 3.0 -0.2
H 0.4 2.8 -1.4
H -1.7 -0.8 -1.7
H -1.2 0.4 -2.9
H -2.5 0.8 -1.8
H 1.5 -1.4 2.5
H 1.7 0.4 2.3
H 0.1 -0.3 2.6
H -0.1 -2.1 -0.8
H -1.0 -1.8 0.7
H 0.4 -2.8 0.8

Bond lengths, start to saddle to product (Å; atoms in order): C1–O5 2.80, 1.95, 1.47